Loss of acetic acid: 6 computed examples (gas phase, electronic energies; products apart; closed-shell steps only; machine-learned potential)

barrier, reaction energy in kcal/mol
CC(=O)OC(CO)COC(F)(F)F | CC(=O)O.OC/C=C\OC(F)(F)F | 59.6 ± 0.9 | +16.7 ± 0.9
CC(=O)OCC(CO)CC(=O)O | C=C(CO)CC(=O)O.CC(=O)O | 55.7 ± 0.5 | +14.7 ± 0.5
C=C(CBC)OC(C)=O | C=C=CBC.CC(=O)O | 43.1 ± 0.6 | +19.4 ± 0.6
COCC(CO)COC(C)=O | C=C(CO)COC.CC(=O)O | 55.4 ± 0.4 | +15.0 ± 0.4
CC(=O)OCC(C)CO | C=C(C)CO.CC(=O)O | 53.8 ± 0.4 | +14.3 ± 0.4
CC(=O)OCC(Br)CO | C=C(Br)CO.CC(=O)O | 54.7 ± 0.6 | +17.1 ± 0.6